Loss of methanol, calculated barrier and reaction energy (electronic energies, gas phase; products apart; closed-shell steps only; machine-learned potential, ±3 kJ/mol)

(barrier, reaction energy; kJ/mol)
- CNSC(=C=CS)OC → CNSC#CC=S.CO: 196, 62
- CO/N=C/[C@@H](C)[C@H](C)Cl → CO.C[C@H](Cl)[C@H](C)C#N: 242, -112
- CO/C(=C/O)PC → CO.CP=C=CO: 248, 106
- CC[C@@]1(N)N[C@H]1OC → CCC1(N)C=N1.CO: 277, 109
- COC(OC)C(C)C → CO.COC=C(C)C: 287, 88
- CCN(C)CC(O)CO → CCN(C)CC=O.CO: 415, 93